Retro-[4+2] cycloaddition: 12 computed examples (electronic energies, gas phase; closed-shell steps only; from a machine-learned potential, ±0.6 kcal/mol)

(barrier; kcal/mol)
N#CC1=NOC(=O)CC1 → C=C(C#N)N=O.C=C=O: 74
CC1=NNCNS1 → C=N.CC(=S)N=N: 48
O=C=C(F)C1=C2COCC21 → C=C1C=C1C(F)=C=O.C=O: 40
O[C@H]1ON=C[C@H](F)O1 → O=CO.O=N/C=C/F: 45
CC1CSC=C(N=O)C1 → C=C(C=S)N=O.C=CC: 62
CC[C@]1(N)C=C[C@@H](C)[C@@H](C)O1 → C/C=C/C=C(/N)CC.CC=O: 47
CCC1=C=CNCO1 → C=O.CCC#CC=N: 23
FC1CC=C=C(C[SiH3])O1 → C#CC(=O)C[SiH3].C=CF: 41
FC1CC=C=C(C[SiH3])O1 → C=CC#CC[SiH3].O=CF: 29
C#CC1(C)CN=CSN1 → C#CC(C)=N.C=NC=S: 44
C1OC2=NC(CS2)O1 → C=O.O=C1N=CCS1: 1
NCC1=NCC=CS1 → C=CC=S.N#CCN: 40